[R]C#N with 1,3-butadiene (addition): computed barriers against R (electronic energies, gas phase; relative to separate molecules; lowest routes found; machine-learned potential, ±0.6 kcal/mol)

R = phenyl: C=CC=C.N#Cc1ccccc1 → C=C=CCC(=N)c1ccccc1

| R | barrier relative to R = H (kcal/mol) | reaction energy (kcal/mol) |
|---|---|---|
| trifluoromethyl | -8.4 | -5.8 |
| H | 0.0 | +5.0 |
| methyl | +3.5 | +7.7 |
| phenyl | +4.0 | +5.7 |
| dihydroxyboryl | +7.7 | +11.5 |
(R = H: 45.0 kcal/mol)